Calculated relative energies of isomers, kcal/mol (gas phase, no zero-point energy; best shapes found; from a machine-learned potential, ±0.6 kcal/mol)

CC/C(C)=C(\C)C(C)=O  0.0
CCC1COC(C)=C1C  0.2
C=C(CC)C(C)C(C)=O  0.2
CCC/C=C(/C)C(C)=O  0.5

C=C1C(=C)C(O)SC1=O  0.0
C=C=C(C)C(=O)SC=O  17.8
C=C(OC=S)C(C)=C=O  25.9
C#C/C(C)=C(\O)SC=O  33.4
C=C1OC(SC=O)=C1C  37.7

OPC1=C2CC2[SiH2]C1  0.0
OP1/C(=C/[SiH3])C12CC2  5.5
OP/C(=C/[SiH3])C1=CC1  19.9
OPC(C=[SiH2])=C1CC1  23.9
[SiH3]CC1(C2=CC2)OP1  33.9
OPC1=C2C[C@H]2[C@H]1[SiH3]  54.6

CC(=O)NCC(=O)[O-]  0.0
C/C([O-])=N/CC(=O)O  9.3
CC(=O)N/C=C(\[O-])O  25.6
C=C([O-])NCC(=O)O  31.6
CC1(O)NC=C([O-])O1  46.1

CC(Cl)/C(N)=C(/O)C=N  0.0
C/C(Cl)=C(N)/C(O)=C\N  10.5
C[C@]1(Cl)C(N)=C(O)[C@@H]1N  11.9

CCC1(C)CC(F)=CC1=O  0.0
C=C1CC(F)=CC1(O)CC  20.0
C=C(F)CC(=C)C(=O)CC  22.0
C=C1C[C@H](F)[C@H]2O[C@@]12CC  28.9
CC[C@]1(O)[C@@H]2C(F)=C[C@@]21C  60.7